Computed reactions, easiest found (gas phase, no zero-point energy; products apart, ions in contact; closed-shell steps only; machine-learned potential)

From C=C(S)/C=C(/C)Br
* CC1(Br)C=C(S)C1, energy change +3.3 ± 0.5 kcal/mol, barrier 45.4 ± 0.5 kcal/mol  (ring closure (ring of 4))
* CC(Br)/C=C1/CS1, energy change +4.2 ± 0.5 kcal/mol, barrier 52.3 ± 2.1 kcal/mol
* C=C1CC(C)(Br)S1, energy change -3.4 ± 0.5 kcal/mol, barrier 52.8 ± 2.1 kcal/mol
* CC(=S)/C=C(/C)Br, energy change -4.9 ± 0.5 kcal/mol, barrier 54.0 ± 0.5 kcal/mol  ([1,3] hydrogen shift)
* C=C1S[C@H]1[C@H](C)Br, energy change +2.6 ± 0.5 kcal/mol, barrier 63.8 ± 0.5 kcal/mol
* C=C(Br)/C=C(\C)S, energy change 0.0 ± 0.5 kcal/mol, barrier 68.4 ± 2.1 kcal/mol  ([1,5] hydrogen shift)
* Br.C=C=CC(=C)S, energy change +30.4 ± 0.5 kcal/mol, barrier 69.2 ± 0.5 kcal/mol  (loss of hydrogen bromide)

From [O-]/C(Br)=C\C(F)(F)F
* F.[O-]C(Br)=C=C(F)F, energy change +26.3 ± 0.6 kcal/mol, barrier 48.0 ± 0.6 kcal/mol  (loss of hydrogen fluoride)

From COC(C)(ON)C(=O)C(C)C
* C/C(ON)=C(\O)C(C)C.C=O, energy change +26.8 ± 0.8 kcal/mol, barrier 59.5 ± 0.8 kcal/mol  (loss of formaldehyde)
* C=CC.COC(C)(C=O)ON, energy change +31.3 ± 0.8 kcal/mol, barrier 83.6 ± 0.8 kcal/mol  (loss of propene)

From Br[C@]1([C@@H]2C=CC2)CO1
* C=C/C=C/C1(Br)CO1, energy change -10.8 ± 0.6 kcal/mol, barrier 34.7 ± 0.6 kcal/mol  (ring opening)
* O=C(CBr)C1C=CC1, energy change -23.2 ± 0.6 kcal/mol, barrier 42.8 ± 0.6 kcal/mol
* O=C(Br)CC1C=CC1, energy change -31.6 ± 0.6 kcal/mol, barrier 49.6 ± 0.6 kcal/mol
* O=C[C@@H](Br)[C@@H]1C=CC1, energy change -20.7 ± 0.6 kcal/mol, barrier 56.3 ± 2.1 kcal/mol
* OC/C(Br)=C1/C=CC1, energy change -12.5 ± 0.6 kcal/mol, barrier 64.9 ± 0.6 kcal/mol

From CC1(C)C=C(O)SC12CN2
* CC(C)(/C=C(/O)S)C1=NC1, energy change +23.5 ± 0.7 kcal/mol, barrier 46.5 ± 0.7 kcal/mol
* C/N=C1\SC(O)=CC1(C)C, energy change -19.1 ± 0.7 kcal/mol, barrier 63.3 ± 0.7 kcal/mol
* CC(C)(CC(O)=S)C1=NC1, energy change +6.9 ± 0.7 kcal/mol, barrier 63.6 ± 0.7 kcal/mol
* CC1(C)C=C(O)SCC1=N, energy change -19.2 ± 0.7 kcal/mol, barrier 64.8 ± 2.1 kcal/mol
* CC1(C)[C@H]2[C@]3(O)NC[C@@]21S3, energy change +44.3 ± 0.8 kcal/mol, barrier 82.7 ± 2.1 kcal/mol

From C=CC(N)C(C)=C=N
* C[C@H]1[C@H](N)[C@@]1(C)C#N, energy change -24.5 ± 0.6 kcal/mol, barrier 29.3 ± 0.6 kcal/mol
* C[C@]12C(=N)C[C@H]1[C@@H]2N, energy change -1.0 ± 0.6 kcal/mol, barrier 34.4 ± 0.6 kcal/mol
* C=CC=N.CC#CN, energy change +27.3 ± 0.6 kcal/mol, barrier 46.1 ± 0.6 kcal/mol
* C/C(C#N)=C\N.C=C, energy change -9.4 ± 0.6 kcal/mol, barrier 63.6 ± 0.6 kcal/mol  (loss of ethylene)
* CC1=C(N)CCC1=N, energy change -43.7 ± 0.6 kcal/mol, barrier 64.9 ± 0.6 kcal/mol
* C=C[C@H](N)[C@]1(C)C=N1, energy change +14.2 ± 0.6 kcal/mol, barrier 65.8 ± 0.6 kcal/mol
* C=C1C(=N)CCC1N, energy change -28.1 ± 0.6 kcal/mol, barrier 68.0 ± 2.1 kcal/mol